Ring closure (ring of 4): 10 computed examples (electronic energies, gas phase; closed-shell steps only)

reaction energy, barrier in kcal/mol
C/C=C(\C)C(=O)C(F)=S>>C/C=C(\C)C1=C(F)SO1  37.8 ± 0.6  58.2 ± 2.1
C=C1C(Cl)=C(C)CCC1(C)N>>C[C@]12CC[C@@](C)(N)C(=C1Cl)C2  51.5 ± 0.8  74.6 ± 0.8
FC1=C=COC=C1Cl>>FC1=C(Cl)C2OC=C12  34.6 ± 0.6  62.4 ± 0.6
C[C+](C)CS(C)=O>>C[S+]1CC(C)(C)O1  -17.3 ± 0.5  7.8 ± 0.5
C#CC(=S)NC(=C)C=O>>C#CC1([S-])CC(C=O)=[NH+]1  50.8 ± 0.7  67.5 ± 2.1
S/C=N/C=C\Cl>>S[C@H]1N=C[C@H]1Cl  11.6 ± 0.4  45.5 ± 0.4
CC(=O)C[C+](C)C>>CC1=[O+]C(C)(C)C1  -10.5 ± 0.3  3.5 ± 0.3
CC/C(S)=N/C(C)=C=S>>CCC1(S)N=C(C)C1=S  0.0 ± 0.6  33.3 ± 0.6
C=CC(=C=S)NCC>>CCNC1=CCC1=S  -7.8 ± 0.6  26.5 ± 0.6
C/C=C\C(S)=C=NC>>C/N=C1\C(S)=CC1C  -2.5 ± 0.6  36.4 ± 0.6